Isomers by computed energy, kcal/mol (gas phase, electronic energies; best shapes found; machine-learned potential, ±0.7 kcal/mol)

C=C/C(=C\C)COC(=O)F  0.0
C=C1[C@@H]2CO[C@@](F)(O2)[C@@H]1C  7.4
CC1=C(F)OCC=C1CO  15.2
C[C@@H]1C2=CCO[C@@]1(F)OC2  40.8